Calculated relative energies of isomers, kJ/mol (electronic energies, gas phase; best shapes found; from a machine-learned potential)

CC/C=C1\N=C(N)CC1N  0
CCCC1=NC(=N)CC1N  5 ± 3
CCCC1=NC(N)=CC1N  29 ± 3
C[C@@H]1C[C@@]12N=C(N)C[C@@H]2N  44 ± 3
CCCC1=[NH+]C([NH-])=CC1N  167 ± 3
CCC[C]/N=C(N)\C=C\N  222 ± 3

C=C(N=O)NCC  0
CCNC1=NOC1  5 ± 2
CC/N=C(/C)N=O  11 ± 9
CC/N=C1\CN1O  96 ± 2

C[C@@H](F)[C@@H]1O[Si@@H](Br)C=C1S  0
C[Si](O)(Br)/C=C(S)\C=C/F  3 ± 3
C[Si@@H](Br)[C@@H]1O[C@@H](F)C=C1S  128 ± 3
C[Si@@H]1C=C(S)[C@H]([C@H](F)Br)O1  130 ± 3
C[Si@@H](Br)[C@@H](F)/C(S)=C\C=O  154 ± 3
C[Si@@H](Br)CC(=S)[C@H]1O[C@H]1F  199 ± 3
C[Si@@H](Br)/C=C(/S)[C@H]1O[C@H]1F  220 ± 3

CC1(Cl)OCSCN1CO  0
COC(C)(Cl)N(C=S)CO  8 ± 3
OCN1CSCOC1CCl  14 ± 3

C/C(=N\O)NS  0
C/C(=N\S)ON  23 ± 2
C/C(N[S-])=[NH+]\O  24 ± 2
C/C(NS)=[NH+]/[O-]  35 ± 2
C/C(=[NH+]\[S-])ON  50 ± 2
CC1(NS)NO1  63 ± 2
C/C(=[NH+]\S)O[NH-]  181 ± 2

CC[C@@H]1CCC[Si@@H]1Cl  0
CC[C@@H]1[SiH2]CC[C@@H]1Cl  156 ± 2
CCC1(Cl)CCC[SiH2]1  160 ± 2
CC1(CCl)CCC[SiH2]1  166 ± 2